Addition, calculated barrier (gas phase, no zero-point energy; relative to separate molecules; closed-shell steps only)

(barrier; kcal/mol)
C=C(C)c1ccco1.CBC → CB(C)CC(C)c1ccco1: 3.6 ± 0.8
BC.Oc1ccco1 → CBC1C=C(O)OC1: 6.9 ± 0.6
Br.CC(C)c1ccco1 → CC(C)C1(Br)C=CCO1: 16.8 ± 0.6
O=CC=O.Oc1ccccc1 → O=C[C@@H](O)[C@H]1C=CC=CC1=O: 17.8 ± 0.5
O=Cc1ccc(Cl)cc1.[N-]=[N+]=N → [N-]=[N+]=NC(O)c1ccc(Cl)cc1: 21.3 ± 0.9
C=C=NC(C)O.CSN=C=N → CSN(C#N)/C(C)=N\C(C)O: 22.5 ± 0.8
C=P.O=CC(F)F → O=C(CP)C(F)F: 35.1 ± 0.5
COC(=O)C=O.Nc1ccccc1 → CO[C@@](O)(C=O)[C@@H]1C=CC=CC1=N: 36.0 ± 0.9
Clc1ccco1.O=CO → O=COC1CC=C(Cl)O1: 38.9 ± 0.6
FC(F)(F)Oc1ccco1.O=CO → O=COC1CC=C(OC(F)(F)F)O1: 39.0 ± 0.9
C=CO.O=Cc1cccs1 → O=CCC1(C=O)CC=CS1: 40.1 ± 0.7
CS.O=C(O)c1ccco1 → CSC(O)(O)c1ccco1: 40.1 ± 0.7
CN(C)C=O.Nc1ccccc1 → CN(C)C(O)Nc1ccccc1: 40.7 ± 0.8
Nc1ccccc1.O=CCC(=O)O → NC1=CC(O/C=C/C(=O)O)CC=C1: 43.6 ± 0.9
O=C(O)c1ccco1.[SiH4] → O/C(O[SiH3])=C1/CC=CO1: 44.8 ± 0.6
O=CF.c1c[nH]cn1 → O[C@@H](F)[C@@H]1C=NC=N1: 49.5 ± 0.6
Nc1ccccc1.O=CCC(=O)O → NC1=CCC(OC(=O)CC=O)C=C1: 52.0 ± 0.9
C=O.Oc1ccccc1 → O=CC1C=CCC(O)=C1: 57.6 ± 0.4
O=Cc1ccco1.c1c[nH]cn1 → O=C(c1ccco1)C1C=NCN1: 57.6 ± 0.8
C=COC.c1coc(-c2ccco2)c1 → C=C(OC)[C@@H]1C=C[C@@H](c2ccco2)O1: 57.7 ± 0.6
CS.Fc1ccc(-c2ccco2)cc1 → Fc1ccc(C2(CS)C=CCO2)cc1: 61.6 ± 1.0
C1=CCC=C1.CC(=O)OC=O → CC(=O)OC(=O)C1C=CCC1: 67.0 ± 0.5
O.O=Cc1ccc(F)cc1 → O=C[C@@H]1C=CC(F)=C[C@H]1O: 68.4 ± 0.7
CCO.O=Cc1ccc(Cl)cc1 → O=CC1=CC(CCO)C(Cl)=CC1: 79.3 ± 0.8
C=O.CNC → CNCCO: 85.9 ± 0.3